Lowest calculated barriers found (electronic energies, gas phase; ±2 kJ/mol)

{"reactant": "CC[C@@H]1C(=S)[C@@H]1O", "reactions_kj_mol": [{"product": "CC/C=C(\\S)C=O", "barrier": 13, "reaction_energy": -142}, {"product": "CCC1=C(S)C1O", "barrier": 239, "reaction_energy": 21}]}